Computed activation energies (gas phase, no zero-point energy; relative to separate molecules; machine-learned potential, ±0.6 kcal/mol)

**CCC(C)(CC)NC=N**
  CCC(C)(CC)/N=C/N   barrier 45.7 kcal/mol
  C=C(CC)CC.N=CN   barrier 54.1 kcal/mol

**CCO[C@]12C[C@H]1O2**
  C=CC(=O)OCC   barrier 13.8 kcal/mol
  C=C(C=O)OCC   barrier 13.9 kcal/mol

**C#[N+][O-].OC/C=C/CCl**
  OC[C@H]1ON=C[C@@H]1CCl   barrier 12.8 kcal/mol